[4+2] cycloaddition, calculated reaction energy (gas phase, electronic energies; relative to separate molecules; from a machine-learned potential)

(reaction energy; kJ/mol)
C=C(O)C(=C)O.OC1C=C1CBr | OC1=C(O)C[C@]2(CBr)[C@@H](O)[C@@H]2C1 | -274 ± 4
C=CC(=O)C#N.CC(Cl)=C=NCl | CC1(Cl)OC(C#N)=CC/C1=N\Cl | -208 ± 4
BCC(=O)CF.C=NC1=CON1 | BC[C@]1(CF)OCN=C2NO[C@H]21 | -115 ± 4
C=CC(=O)C#N.CC(Cl)=C=NCl | C/C(Cl)=C1/OC(C#N)=CCN1Cl | -128 ± 4
C#C/C(F)=C/C.O/C=C/C(O)=S | C/C=C(\F)C1=CSC(O)=CC1O | -178 ± 4
F/N=C1\CC1=S.[C-]#[N+]C(=O)OCl | O=C(OCl)N1[C]N(F)C2=C(C2)S1 | 21 ± 4
CNC(=S)N=O.N=C1C=NCO1 | CNC1=NOC2(C=NCO2)NS1 | -53 ± 9
C#CC(=N)C=N.C#CC(C)(N)N | CC(N)(N)C1=CC=C=C(C=N)N1 | -237 ± 4
C#C/C(F)=C/C.O/C=C/C(O)=S | C[C@H]1C(F)=C=CS[C@@]1(O)/C=C/O | -4 ± 4
Cc1ccnnc1N.NC1CCC=N1 | C[C@]12C=CN(N=C1N)[C@@H]1CC[C@@H](N)N12 | 50 ± 4